Calculated reactions, lowest barriers found (gas phase, electronic energies; products apart; closed-shell steps only)

From NCOP(=O)(O)OP(=O)(O)O

| product | barrier (eV) | reaction energy (eV) | kind |
|---|---|---|---|
| C=N.O=P(O)(O)OP(=O)(O)O | 0.58 ± 0.03 | 0.85 ± 0.03 |  |

From C/C(Cl)=N/C/C=C/O

| product | barrier (eV) | reaction energy (eV) | kind |
|---|---|---|---|
| CC1=NC[C@@H](Cl)[C@H]1O | 2.50 ± 0.02 | -0.65 ± 0.02 |  |
| C[C@@]1(Cl)[C@H](O)[C@@H]2CN21 | 2.57 ± 0.02 | 0.93 ± 0.02 |  |
| C/C(Cl)=N/CCC=O | 2.63 ± 0.02 | -0.37 ± 0.02 | [1,3] hydrogen shift |

From C=C(O)C1=CN(C)CC1

| product | barrier (eV) | reaction energy (eV) | kind |
|---|---|---|---|
| CN1CCC2=C(O)CC21 | 2.08 ± 0.03 | 1.09 ± 0.03 | ring closure (ring of 4) |
| CC(=O)C1=CN(C)CC1 | 2.25 ± 0.03 | -0.57 ± 0.03 | [1,3] hydrogen shift |
| CN1CC[C@@H]2C(=O)C[C@@H]21 | 2.53 ± 0.03 | -0.03 ± 0.03 |  |
| C/C(O)=C1/CCN2CC12 | 3.66 ± 0.03 | 0.47 ± 0.03 |  |

From ClCC1CN=C1Br

| product | barrier (eV) | reaction energy (eV) | kind |
|---|---|---|---|
| C=N/C(Br)=C/CCl | 1.56 ± 0.02 | 0.06 ± 0.02 | ring opening |
| C=C1CN=C1Br.Cl | 2.82 ± 0.02 | 0.82 ± 0.02 | loss of hydrogen chloride |
| ClC1CN=C(Br)C1 | 2.92 ± 0.02 | -1.01 ± 0.02 |  |
| C=CC/N=C(\Cl)Br | 3.33 ± 0.02 | 0.01 ± 0.02 |  |
| ClCC(Br)C1=NC1 | 3.44 ± 0.03 | 0.67 ± 0.02 |  |
| ClC[C@@]12CN1[C@@H]2Br | 3.50 ± 0.09 | 1.01 ± 0.02 |  |

From NC1CCOC(=C=O)O1

| product | barrier (eV) | reaction energy (eV) | kind |
|---|---|---|---|
| N=CCCOC(=O)C=O | 1.24 ± 0.03 | -1.07 ± 0.03 |  |
| N=CCCOC(O)=C=O | 1.99 ± 0.03 | 0.63 ± 0.03 |  |
| [NH2+]=C1CCO/C(=C\[O-])O1 | 2.40 ± 0.03 | 0.84 ± 0.03 | [1,4] hydrogen shift |

From CNOC(=N)[Si](N)(N)F

| product | barrier (eV) | reaction energy (eV) | kind |
|---|---|---|---|
| CNO[Si](N)(N)F.[C-]#[NH+] | 1.78 ± 0.03 | 0.08 ± 0.03 |  |
| C=N.NC(=O)[Si](N)(N)F | 1.82 ± 0.03 | -1.24 ± 0.03 |  |
| C=N.N=C(O)[Si](N)(N)F | 2.48 ± 0.03 | -0.81 ± 0.03 |  |

From NCC(=O)C=C1C=CC(=[N+]([O-])[O-])C=C1

| product | barrier (eV) | reaction energy (eV) | kind |
|---|---|---|---|
| [NH2+]=C/C(O)=C/c1ccc(N([O-])[O-])cc1 | 2.58 ± 0.04 | 0.96 ± 0.05 | [1,3] hydrogen shift |